Calculated relative energies of isomers, kcal/mol (electronic energies, gas phase; best shapes found)

C=COC=C=C=C1CO1  0.0
C=COC#CC#COC  4.2 ± 0.4
C=COC1=C=C=C1OC  47.8 ± 0.4

C=CN1CC1(C)NBO  0.0
C[C@H]1BN(O)[C@@]2(C)CN12  59.7 ± 0.6
BN1O[C@H](C)N2C[C@]12C  62.8 ± 0.6
BN(O)C(=C)C/N=C/C  63.7 ± 0.7
BN(O)C1(C)CN1C=C  79.8 ± 0.6

C=C1CCSC(C)C1=O  0.0
C=CSC(C)C(=O)C=C  20.2 ± 0.6
CC#CC(C)SCC=O  35.6 ± 0.6
C=C=C1OCCSC1C  39.2 ± 0.6
C=C=C=C(C)SCCO  50.4 ± 0.6
C=C=C(OC=C)C(C)S  53.0 ± 0.6
C=CSCCOC#CC  65.3 ± 0.6

COC1([O-])C=CC(=O)C=C1C(C)C  0.0
COC1C=C([O-])C=C(C(C)C)C1=O  2.0 ± 0.5
CO/C=C\C([O-])=C/C(=C=O)C(C)C  32.0 ± 0.5

CC[C@H]1C[C@](C)(O)C(=S)S1  0.0
CCC(C)SC(=S)C(C)=O  10.9 ± 0.7
CCC(CC(C)=O)SC=S  11.6 ± 0.7
CC[C@H]1C[C@]2(C)O[C@]2(S)S1  21.1 ± 0.7
C/C=C/CC(C)(O)C(=S)S  21.9 ± 0.7
CC/C=C/C(C)(O)C(=S)S  23.7 ± 0.7
CCC(=S)CC(C)(O)C=S  25.4 ± 0.7
CC[C@H](S)C[C@]1(C)OC1=S  34.8 ± 0.7

C[C@@H]1C=C=NC[Si@@]1(C)B=O  0.0
C=[Si](C)B(O)/C(C)=C/C#N  0.5 ± 0.7
C[C@]12C=C=NC[Si@@]1(C)B2O  38.9 ± 0.7
CC1=C=C=NC[Si]1(C)BO  48.9 ± 0.7

C=C(O/N=C(/C)OC)C(C)=N  0.0
CO/C(C)=N\OC1(C)N=C1C  16.8 ± 0.8
CO/C(C)=N\OC1=C(C)NC1  23.7 ± 0.8

CC1=[N+]([SiH3])[N-]C(F)C1  0.0
C=C(C)N([SiH3])/N=C/F  3.0 ± 0.6
C=C(C)N1[SiH2]N1CF  6.6 ± 0.6
CC(C)=[N+]([SiH2-])/N=C/F  24.7 ± 0.6
C=C(C)[NH+]([SiH3])/N=[C-]/F  50.6 ± 0.6

CC1=CCCOC1=N  0.0
CC(N=C=O)C1CC1  5.0 ± 0.6
C/C=C/CCOC#N  24.9 ± 0.6
C[C@H]1N=C2OCC[C@@H]21  33.0 ± 0.6

C=C1CC(C)OC1=C  0.0
C#CCC(C)OC=C  35.6 ± 0.3
C[C@H]1C=C=C[C@H](C)O1  43.6 ± 0.3